Calculated relative energies of isomers, kcal/mol (electronic energies, gas phase; best shapes found; from a machine-learned potential)

| isomer | energy |
|---|---|
| CC1C/C(=N/O)CN1 | 0.0 |
| CC1C/C(=N\O)CN1 | 0.1 ± 0.6 |
| C[C@@H]1NCC[C@H]1N=O | 17.7 ± 0.6 |
| C[C@H]1C[C@H](N=O)CN1 | 17.7 ± 0.6 |
| C/C=N\CC(C)N=O | 29.7 ± 0.6 |
| CC1=[NH+]CC([N-]O)C1 | 48.6 ± 2.1 |
| CC1C/C(=N\[O-])C[NH2+]1 | 49.2 ± 0.6 |

| isomer | energy |
|---|---|
| CC(=O)C(C)NC=O | 0.0 |
| C[C@H]1N=CO[C@@]1(C)O | 8.8 ± 0.6 |
| CC/N=C\OC(C)=O | 11.9 ± 0.6 |
| C=C(O)C(C)NC=O | 13.0 ± 0.6 |
| C/C(O)=C(/C)NC=O | 13.0 ± 0.6 |
| CC(=O)C(C)/N=C\O | 13.7 ± 0.6 |
| C/C(=N/C=O)C(C)O | 19.0 ± 0.6 |